Computed barriers for different R in [R]C(=O)C1CC1 (gas phase, no zero-point energy; closed-shell steps only; lowest routes found; from a machine-learned potential)

R = fluoromethyl: O=C(CF)C1CC1 → C=C(C)C(=O)CF

| R | barrier (kcal/mol) | reaction energy (kcal/mol) |
|---|---|---|
| silyl | 75.2 ± 2.1 | -8.2 ± 0.4 |
| dihydroxyboryl | 75.2 ± 2.1 | -8.2 ± 0.6 |
| methoxy | 75.6 ± 2.1 | -6.2 ± 0.3 |
| cyclopropyl | 75.7 ± 2.1 | -6.3 ± 0.3 |
| 4-pyridyl | 76.1 ± 2.2 | -5.8 ± 0.8 |
| 4-cyanophenyl | 76.3 ± 2.2 | -5.7 ± 0.9 |
| 4-fluorophenyl | 76.3 ± 2.2 | -5.7 ± 0.8 |
| methyl | 76.5 ± 2.0 | -6.9 ± 0.2 |
| fluoromethyl | 76.6 ± 2.1 | -5.0 ± 0.5 |
| 2-thienyl | 76.8 ± 2.1 | -5.2 ± 0.7 |
| cyclobutyl | 77.3 ± 2.0 | -6.5 ± 0.4 |
| 2-furyl | 77.5 ± 2.1 | -4.3 ± 0.4 |
| 4-chlorophenyl | 77.9 ± 2.2 | -5.7 ± 0.8 |
| methoxymethyl | 78.4 ± 2.0 | -5.9 ± 0.3 |
| trifluoromethyl | 79.7 ± 2.1 | -5.9 ± 0.6 |